Dissociation: 10 computed examples (gas phase, electronic energies; ±0.7 kcal/mol)

barrier in kcal/mol
COC(C)([O-])CC(F)(F)F → COC(C)=O.[CH2-]C(F)(F)F: 22
COC(=O)CC([O-])(CC(C)=O)OC → C=C(C)[O-].COC(=O)CC(=O)OC: 17
COC(C)([O-])CC(N)=O → C=C(N)[O-].COC(C)=O: 20
COC([O-])(CC(C)=O)CC(F)F → C=C(C)[O-].COC(=O)CC(F)F: 15
COC([O-])(CC(C)=O)CC1CC1 → C=C(C)[O-].COC(=O)CC1CC1: 10
COC([O-])(CCl)Cc1ccc(C#N)cc1 → COC(=O)CCl.[CH2-]c1ccc(C#N)cc1: 17
COC([O-])(CC=O)CCCl → C=C[O-].COC(=O)CCCl: 15
COC(C)([O-])CC(=O)O → C=C([O-])O.COC(C)=O: 7
COC(C)([O-])CP(C)C → COC(C)=O.[CH2-]P(C)C: 22
COC(=O)CC([O-])(Cc1cccs1)OC → COC(=O)CC(=O)OC.[CH2-]c1cccs1: 24